Ring closure (ring of 4), calculated (gas phase, electronic energies; closed-shell steps only)

(barrier, reaction energy; kJ/mol)
- CC(=C=C=O)C=S → CC1=CSC1=C=O: 114 ± 9, -30 ± 2
- O=CC/C([O-])=C/Cl → O=C1C[C@H]([O-])[C@H]1Cl: 84 ± 2, 79 ± 2
- C=CC(/C=C/C(C)N)=C\F → C[C@H](N)/C=C/C1=CC[C@@H]1F: 217 ± 3, 23 ± 3
- N/C=N/C=C/CCO → N[C@H]1N=C[C@@H]1CCO: 167 ± 2, 66 ± 2
- C=CC1=CNCC1 → C1=C2CCNC2C1: 203 ± 2, 117 ± 2
- C/C=C(/N=C/CO)N1CCC1 → C[C@H]1C(N2CCC2)=N[C@@H]1CO: 132 ± 3, -21 ± 3
- CC(C)=CC1=CCN1 → CC1(C)C=C2NCC21: 248 ± 2, 146 ± 2
- C=NC1=CCC=C1Cl → ClC1=CCC2CN=C12: 180 ± 2, 88 ± 2
- C#CCC(=O)/C=C(\[O-])CC(C)C → [CH-]=C1CC(=O)C1C(=O)CC(C)C: 186 ± 2, 178 ± 2
- C=C/C(OC)=C(/C)Br → COC1=CCC1(C)Br: 191 ± 2, 5 ± 2
- C=C/C(CCl)=C(/C)[SiH3] → CC1([SiH3])CC=C1CCl: 157 ± 2, 29 ± 2
- C=C=C(/N=C(/C)F)OCBr → C=C1C(OCBr)=NC1(C)F: 156 ± 3, -62 ± 3